Calculated relative energies of isomers, kJ/mol (electronic energies, gas phase; best shapes found; machine-learned potential, ±1.6 kJ/mol)

CC1(C)CCOCC1=O  0
CCC(C)(C)C(=O)C=O  14
CC1(C)CCOC=C1O  35
C=C(O)C(C)(C)CC=O  39
C=CC(C)(C)C(=O)CO  39
C=C(C)CCOCC=O  108